Lowest calculated barriers found (gas phase, electronic energies; relative to separate molecules; from a machine-learned potential, ±4 kJ/mol)

product, barrier, reaction energy (kJ/mol)

Reactions of N#CCS.Oc1ccccc1
N=C(CS)C1C=CC=CC1=O	129	37
OC1=C[C@H]2C=C[C@@H]1C(CS)=N2	188	88
N#CCSC1(O)C=CC=CC1	202	47
N=C(CS)Oc1ccccc1	207	-37
O=C1C=CC=CC1/N=C/CS	221	73
OC1=CC(N=C=CS)CC=C1	237	152
OC1=CC=CC(N=C=CS)C1	238	147
OC1(N=C=CS)C=CC=CC1	242	153
O[C@H]1C=CC=C[C@@H]1N=C=CS	284	173
N#C[C@H](S)[C@@H]1C=C[C@@H](O)C=C1	292	60

Reactions of N#CCC(=O)O.Oc1ccccc1
N#CCC(O)(O)C1C=CC=CC1=O	128	53
N#CCC(O)(O)Oc1ccccc1	152	-1
N#CCC(=O)OC1C=C(O)C=CC1	170	67
O=C(O)CC1=N[C@@]2(O)C=C[C@@H]1C=C2	174	78
O=C(O)C=C=NC1CC=CC=C1O	218	128
O=C(O)C/C=N/C1C=CC=CC1=O	227	73
N=C(CC(=O)O)C1C=C=C(O)C=C1	392	259

Reactions of N#CCC(N)=O.Oc1ccccc1
N#CC[C@](N)(O)[C@@H]1C=CC=CC1=O	140	78
NC(=O)C/C=N/C1C=CC=CC1=O	231	84

Reactions of CP(C)CC#N.Oc1ccccc1
CP(C)CC(=N)C1C=CC=CC1=O	140	62
CP(C)CC1=N[C@@H]2C=C[C@@]1(O)C=C2	195	109
CP(C)CC1=N[C@H]2C=C[C@@H]1C=C2O	216	109
CP(C)C=C=N[C@H]1C=CC=C[C@@H]1O	285	177

Reactions of N#CCCCl.Oc1ccccc1
N=C(CCCl)C1C=CC=CC1=O	136	47
O[C@@]12C=C[C@@H](C=C1)C(CCCl)=N2	177	86
OC1=C[C@H]2C=C[C@@H]1C(CCCl)=N2	195	103
O[C@@]12C=C[C@@H](C=C1)N=C2CCCl	201	108
OC1=C[C@H]2C=C[C@@H]1N=C2CCCl	207	102
N=C(CCCl)Oc1ccccc1	208	-30
O=C1C=CC=CC1/N=C/CCCl	228	85
OC1=CC=CC(N=C=CCCl)C1	253	160
O[C@H]1C=CC=C[C@@H]1N=C=CCCl	293	182
N=C(CCCl)C1C=CC=C=C1O	425	270

Reactions of C=P.N#CCc1ccc(N)cc1
CPC1C=C(CC#N)C=CC1=N	120	-19
CPNc1ccc(CC#N)cc1	130	-138
N#CCC1=CC(CP)C(=N)C=C1	142	11
C=P[C@H]1C=C(CC#N)C=C[C@@H]1N	202	44
C=P/N=C/Cc1ccc(N)cc1	216	-57

Reactions of C=P.CC#CCC#N
C=C=C(CC#N)PC	61	-127
C=C=C(CP)CC#N	81	-106
CC(=C=CC#N)CP	82	-115
CC#CC=C=NPC	98	-54
C=PC(=N)CC#CC	165	-45

Reactions of C#CCCC#N.C=P
CPC=C=CCC#N	62	-131
N#CCC=C=CCP	80	-107
C#CCC=C=NPC	113	-29
C#CCCC12C[PH]1=N2	194	-63

Reactions of C=P.COc1ccc(CC#N)cc1
COC1=C[C@H]2CP[C@@H]1C=C2CC#N	72	-45
COc1ccc(C=C=NCP)cc1	151	15
C=P[C@@]1(OC)C=C[C@H](CC#N)C=C1	189	48

Reactions of C=P.N#CCc1ccc(Cl)cc1
N#CCC1=C[C@H]2PC[C@@H]1C=C2Cl	73	-40
C=PC(=N)Cc1ccc(Cl)cc1	171	-40
C=PC1(CC#N)C=CC(Cl)=CC1	221	29

Reactions of C=P.N#CCC(=O)O
CPOC(=O)CC#N	54	-140
CPN=C=CC(=O)O	95	-73
N#CCC(=O)OCP	118	-59
O=C(O)C=C=NCP	137	-3
N#C/C=C(/O)OCP	159	25
C=PC(=N)CC(=O)O	168	-45
C=P/N=C/CC(=O)O	224	-67

Reactions of C=CCCC#N.C=P
C=CCC=C=NPC	112	-30
C=CCC=C=NCP	157	35
CP/N=C1\C=CCC1	223	-153